[1,4] hydrogen shift, calculated barrier and reaction energy (electronic energies, gas phase; closed-shell steps only; ±0.6 kcal/mol)

(barrier, reaction energy; kcal/mol)
NC(=C=CO)CO>>[NH2+]=C(/C=C/O)C[O-]  30.9  25.4
C=C(C)C1(O)CCOC1=N>>C=C(C)C1([O-])CCOC1=[NH2+]  32.8  29.6
C=C1NNC(CC)=C1O>>CCc1[nH+][nH]c(C)c1[O-]  34.0  -0.8
CCN1C(F)=NCP1O>>CCN1C(F)=[NH+]CP1[O-]  35.7  11.1
C#CC(=C=N)NC>>C#C/C([C]N)=N\C  38.9  16.3
CSC#C/C=N\CO>>CS[C]/C=C/N=C/O  40.5  10.2
CC1C=NN1C=N>>CC1=C[N-]N1C=[NH2+]  46.4  30.4
C=C(PN)SCCC>>CCCSC(C)=[PH]=N  55.2  22.2
C=CO/C=C(\C)CF>>C/C=[O+]\[C-]=C(/C)CF  64.3  58.0
C#CC(=C=N)NC>>C#C[C-](C=N)[NH+]=C  66.3  1.3